Loss of ammonia, calculated barrier and reaction energy (gas phase, electronic energies; products apart; closed-shell steps only; from a machine-learned potential, ±0.6 kcal/mol)

barrier, reaction energy in kcal/mol
C[C@H]1CCNC[C@]1(N)O → CC1CCNCC1=O.N: 49, 10
NOCC1(F)C=CCCC1 → N.O=CC1(F)C=CCCC1: 74, -31
CCC(CN)CC(C)C → C=C(CC)CC(C)C.N: 75, 12
CCOC(N)(C=O)CC → C/C=C(/C=O)OCC.N: 75, 15
N[C@H](O)C1=NC[Si@@H](N)OC1=S → N.N[SiH]1CN=C(C=O)C(=S)O1: 39, 16
NC1(C#CO)CCCN1 → N.OC#CC1=NCCC1: 57, 5
CN1[SiH2]N=NCC1(N)C=O → CN1[SiH2]N=NC=C1C=O.N: 58, 6
C[C@H]1CCNC[C@]1(N)O → CC1CCNC=C1O.N: 86, 19
NC(N)(C=O)C1CC1 → N.N=C(C=O)C1CC1: 50, 10
COC(F)(CN)CON → COC(F)(C=O)CN.N: 64, -30
C[C@H](N)[C@@H](O)[C@H](C)O → C=C[C@@H](O)[C@H](C)O.N: 72, 20
C/C(ON)=C(/Cl)C(C)(C)N → C=C(ON)C(Cl)=C(C)C.N: 51, 9